Calculated reaction path (gas phase, no zero-point energy; ±0.03 eV)

Nc1on(CF)c(=O)c1F → NC(=O)/C(F)=C1/ON1CF ([1,5] shift of a group)

14
reactant, positions in Å
N 1.161 1.107 -2.003
C 0.614 0.725 -0.821
O 0.746 -0.579 -0.513
N 0.257 -0.713 0.823
C -0.521 -1.891 0.949
F -1.652 -1.851 0.158
C -0.324 0.532 1.230
O -0.927 0.666 2.267
C 0.017 1.426 0.166
F -0.262 2.727 0.123
H 1.183 0.395 -2.715
H 0.868 2.012 -2.328
H -0.824 -1.945 1.991
H 0.069 -2.750 0.643

14
transition state, 1.64 eV above the reactant
N 0.991 1.088 -2.133
C 0.695 0.494 -0.965
O 0.991 -0.695 -0.723
N 0.274 -0.720 1.345
C -0.670 -1.778 1.124
F -1.739 -1.419 0.355
C -0.187 0.568 1.177
O -0.677 0.605 2.359
C 0.020 1.260 0.045
F -0.320 2.543 -0.165
H 1.443 0.553 -2.850
H 0.714 2.035 -2.306
H -1.027 -2.118 2.093
H -0.104 -2.557 0.616

14
product, 1.34 eV relative to the reactant
N 1.016 1.188 -2.273
C 0.798 0.428 -1.177
O 1.111 -0.747 -1.079
N 0.135 -0.689 1.724
C -0.767 -1.767 1.392
F -1.838 -1.381 0.638
C -0.095 0.496 1.073
O -0.679 0.575 2.258
C 0.130 1.128 -0.067
F -0.277 2.400 -0.250
H 1.435 0.756 -3.075
H 0.712 2.142 -2.313
H -1.127 -2.214 2.313
H -0.149 -2.455 0.813

Bond lengths, start to saddle to product (Å; atoms in order): O3–N4 1.43, 2.19, 2.97; N4–O8 2.32, 1.92, 1.60